Computed reactions, easiest found (electronic energies, gas phase; products apart; closed-shell steps only)

{"reactant": "CCC1=C(C)ONCN1", "reactions_kcal_mol": [{"product": "C=N.CCC(=N)C(C)=O", "barrier": 24.1, "reaction_energy": -18.8, "error": 2.1, "type": "retro-[4+2] cycloaddition"}, {"product": "C=NO/C(C)=C(\\N)CC", "barrier": 60.9, "reaction_energy": 4.7, "error": 0.7}]}

{"reactant": "C=CC(S)=C=CC", "reactions_kcal_mol": [{"product": "C/C=C1\\CC=C1S", "barrier": 34.6, "reaction_energy": -5.9, "error": 0.5, "type": "ring closure (ring of 4)"}, {"product": "C=CC(=S)/C=C/C", "barrier": 43.5, "reaction_energy": -17.0, "error": 0.5, "type": "[1,3] hydrogen shift"}, {"product": "C/C=C1\\S\\C1=C/C", "barrier": 44.9, "reaction_energy": -2.8, "error": 0.5}, {"product": "CC#C/C(S)=C\\C", "barrier": 46.7, "reaction_energy": -3.5, "error": 0.5, "type": "[1,5] hydrogen shift"}, {"product": "C=CC1=C(CC)S1", "barrier": 56.3, "reaction_energy": 8.8, "error": 0.5}, {"product": "C=CC1=C(S)C1C", "barrier": 61.2, "reaction_energy": 14.1, "error": 0.6}, {"product": "C=C/C=C(/S)C=C", "barrier": 70.3, "reaction_energy": -14.0, "error": 0.5, "type": "[1,3] hydrogen shift"}, {"product": "C=C/C=C(\\S)C=C", "barrier": 70.4, "reaction_energy": -15.4, "error": 0.5, "type": "[1,3] hydrogen shift"}]}

{"reactant": "CC1=C=NC(=N)N1", "reactions_kcal_mol": [{"product": "CC([NH-])=C=NC#[NH+]", "barrier": 15.2, "reaction_energy": 10.7, "error": 2.1, "type": "ring opening"}, {"product": "C/C(C#N)=[NH+]/[C-]=N", "barrier": 25.6, "reaction_energy": -3.7, "error": 2.1, "type": "ring opening"}, {"product": "CC1=C=NC(N)=N1", "barrier": 67.8, "reaction_energy": -4.1, "error": 2.1, "type": "[1,3] hydrogen shift"}, {"product": "C=C1[C]N=C(N)N1", "barrier": 79.1, "reaction_energy": -12.7, "error": 2.1, "type": "[1,6] hydrogen shift"}]}

{"reactant": "CC(=O)Nc1ccc(C(C)C)s1", "reactions_kcal_mol": [{"product": "C/C([O-])=N/c1ccc(C(C)C)[sH+]1", "barrier": 82.4, "reaction_energy": 60.8, "error": 0.8, "type": "[1,3] hydrogen shift"}, {"product": "C.CC(C)c1ccc(N=C=O)s1", "barrier": 85.0, "reaction_energy": 16.6, "error": 0.8, "type": "loss of methane"}, {"product": "CC(C)C(=S)/C=C\\C12NC1(C)O2", "barrier": 86.9, "reaction_energy": 74.6, "error": 0.9}]}

{"reactant": "C=N[C@H]1N[C@]1(O)Cl", "reactions_kcal_mol": [{"product": "C=NC1NC1=O.Cl", "barrier": 31.6, "reaction_energy": 11.3, "error": 0.5, "type": "loss of hydrogen chloride"}, {"product": "OC1(Cl)C=NCN1", "barrier": 36.8, "reaction_energy": -31.4, "error": 0.5, "type": "[1,3] shift of a group"}, {"product": "C=NC(Cl)C(=N)O", "barrier": 36.9, "reaction_energy": -24.7, "error": 0.5}, {"product": "OC1(Cl)CN=CN1", "barrier": 43.9, "reaction_energy": -38.4, "error": 0.5, "type": "[1,3] shift of a group"}, {"product": "C=NC(N)C(=O)Cl", "barrier": 44.0, "reaction_energy": -26.9, "error": 0.5}, {"product": "C/N=C/NC(=O)Cl", "barrier": 49.0, "reaction_energy": -44.3, "error": 0.5}]}

{"reactant": "C#Cc1ccc(CC(=O)O)s1", "reactions_kcal_mol": [{"product": "C#Cc1ccc(C)s1.O=C=O", "barrier": 74.8, "reaction_energy": -7.7, "error": 0.8, "type": "loss of carbon dioxide"}, {"product": "C#Cc1ccc(C=C=O)s1.O", "barrier": 80.6, "reaction_energy": 34.6, "error": 0.8, "type": "loss of water"}, {"product": "C#CC=C=CC(=S)CC(=O)O", "barrier": 105.1, "reaction_energy": 45.9, "error": 0.8}]}